Loss of acetaldehyde: 6 computed examples (gas phase, electronic energies; products apart; closed-shell steps only)

(barrier, reaction energy; kJ/mol)
- CO[C@@H]([C@H](C)O)N(C)C → CC=O.COCN(C)C: 395 ± 3, 72 ± 3
- CC(O)OC1=CN1 → CC=O.OC1=CN1: 184 ± 2, 65 ± 2
- C=COC(=C)CF → C=C=CF.CC=O: 283 ± 2, 99 ± 2
- CC(O)NC(C)(C)N → CC(C)(N)N.CC=O: 175 ± 2, 65 ± 2
- CC[C@@](Br)([C@H](C)O)N(O)CS → CC=O.CCC(Br)N(O)CS: 382 ± 3, 50 ± 3
- C=COC(C)=C=CC → C=C=C=CC.CC=O: 235 ± 2, 63 ± 2